Loss of hydrogen, calculated (gas phase, no zero-point energy; products apart; closed-shell steps only)

(barrier, reaction energy; kcal/mol)
- C[BH-](C)[OH+]CC(F)(F)F → CB(C)OCC(F)(F)F.[H][H]: 22.1 ± 0.6, -22.3 ± 0.6
- CC[SiH2]/N=C(/N)C(O)[SiH3] → CC[Si@H]1N=C(N)[C@H]([SiH3])O1.[H][H]: 37.2 ± 0.6, -15.7 ± 0.6
- BOC(=O)C(C)(F)OC → COC1(F)CBOC1=O.[H][H]: 40.2 ± 0.6, 8.1 ± 0.6
- CC(C)=C(O)C=O → C=C(C)C(=O)C=O.[H][H]: 75.6 ± 0.3, 36.3 ± 0.3
- CCC(S)OC → CCC(=S)OC.[H][H]: 76.5 ± 0.4, 18.4 ± 0.4
- C=NN(C)[SiH2]C → CN1N=C[SiH]1C.[H][H]: 77.7 ± 0.4, 33.7 ± 0.4
- NC(N)CC1CC1 → N=C(N)CC1CC1.[H][H]: 84.4 ± 0.5, 18.4 ± 0.5
- O=CNNCO → O=CNNC=O.[H][H]: 86.4 ± 0.5, 13.7 ± 0.4
- CC(CF)CCS → CC(CF)CC=S.[H][H]: 86.4 ± 0.5, 34.0 ± 0.5
- C=NC(C)(C)C(C)C → CC1CC=NC1(C)C.[H][H]: 104.0 ± 0.6, 10.3 ± 0.6